Isomers, calculated energies in kJ/mol (gas phase, electronic energies; best shapes found)

CC(=C=C1CC1)C(=O)F < C=CC#C/C=C(\F)OC < COC(F)=C=C=C1CC1
0, 82 ± 3, 200 ± 3

C/C=N/C(=O)CBr < CC/N=C/C(=O)Br < CCN1C(=O)C1Br
0, 23 ± 2, 119 ± 2

C=NC(C)CSC < C=NC(CC)SC < C=CC(NC)SC < CS[C@H]1[C@H](C)N1C
0, 4 ± 2, 31 ± 2, 58 ± 2

CCC(=C(C)C)/C(Cl)=N/C < CC/C(=N/C)C(Cl)=C(C)C < C=C(C)/C(CC)=C(/Cl)NC < C=C(C)[C@]1(CC)[C@@H](Cl)N1C
0, 11 ± 3, 39 ± 3, 96 ± 3

CC[C@H]1N[C@@H](C)CO1 < CCCOCC(C)=N < CCCO/C=C(\C)N
0, 42 ± 2, 60 ± 2

C#CCCC(=O)C#N < O=C1C=NC#CCC1 < C=C1C#[N+][CH-]C(=C)O1 < C1=NC=C2CCC=1O2 < C1#COC2(C=N1)CC2 < C1#[N+][CH-][C@]23CC[C@]12O3
0, 122 ± 3, 220 ± 9, 384 ± 2, 386 ± 2, 398 ± 3